Calculated relative energies of isomers, kcal/mol (electronic energies, gas phase; best shapes found; from a machine-learned potential, ±0.6 kcal/mol)

FC1=C[C@@H]2CO[C@@H](C2)S1 < OCC1C=CSC(F)=C1 < FC(=S)CC1C=COC1 < O=CC[C@H]1C[C@H]1C(F)=S < F/C(S)=C/C1C=COC1 < FC(=S)[C@H]1[C@@H]2CO[C@H]1C2 < C=COC/C=C\C(F)=S
0, 7, 9, 13, 19, 24, 25

---

C=C(C)C(C)(C)C(N)=O < CC(C)=C(C)CC(=N)O < C=C(CC(=N)O)C(C)C < C=C(C)C(C)(C)C(=N)O < C=C1CC(N)(O)C1(C)C
0, 10, 12, 13, 30

---

C/C=N/[C@@]1(C)CC[C@@](P)(Cl)O1 < C=C1N[C@@H](C)P[C@@](Cl)(CC)O1 < C=C(/N=C/C)OC(P)(Cl)CC
0, 7, 25

---

C=C(OC)SC(=O)C=O < COC(=S)COC=C=O < CO/C(S)=C\OC=C=O
0, 16, 34

---

Fc1cn[s+]cc1[S-] < FC1=CN=C(S)C1=S < FC1=CN2SC2C1=S
0, 3, 17

---

CO[C@@H](Cl)O[C@H](C)C(C)=N < COCOC(C)(Cl)C(C)=N < C=C(N)C(C)(Cl)OCOC
0, 1, 6